Calculated reactions, lowest barriers found (gas phase, no zero-point energy; products apart; machine-learned potential, ±0.6 kcal/mol)

**CN(CS)CCCN**
→ C[NH+](C[S-])CCCN: Ea = 30.1 kcal/mol   ΔE = 11.4 kcal/mol  ([1,3] hydrogen shift)
→ CN(C=S)CCCN.[H][H]: Ea = 77.1 kcal/mol   ΔE = 15.3 kcal/mol  (loss of hydrogen)
→ C=NCCCN.[CH2-][SH2+]: Ea = 89.8 kcal/mol   ΔE = 81.4 kcal/mol

**C=C(NCCO)OC**
→ COC1(C)NCCO1: Ea = 37.2 kcal/mol   ΔE = -13.8 kcal/mol
→ C=CO.COC(C)=N: Ea = 56.4 kcal/mol   ΔE = 3.0 kcal/mol
→ CO/C(C)=N\CCO: Ea = 56.8 kcal/mol   ΔE = -8.3 kcal/mol  ([1,3] hydrogen shift)
→ C=C=NCCO.CO: Ea = 63.0 kcal/mol   ΔE = 26.3 kcal/mol  (loss of methanol)
→ C=C(/N=C/CO)OC.[H][H]: Ea = 81.7 kcal/mol   ΔE = 32.5 kcal/mol  (loss of hydrogen)

**C/C=C1\SOCOC1N**
→ C/C=C(/C=N)SOCO: Ea = 44.2 kcal/mol   ΔE = 6.1 kcal/mol
→ CCC(=S)C(N)OC=O: Ea = 48.7 kcal/mol   ΔE = -24.1 kcal/mol

**C=CN=C=C1CSC1=O**
→ C1SC2=C1C1=NC1CO2: Ea = 46.5 kcal/mol   ΔE = 38.2 kcal/mol
→ C=CN=C=C=C=O.C=S: Ea = 53.3 kcal/mol   ΔE = 37.3 kcal/mol  (retro-[2+2] cycloaddition)
→ C#C.N#CC1CSC1=O: Ea = 55.2 kcal/mol   ΔE = 16.4 kcal/mol  (loss of acetylene)
→ C=COC1=C(C#N)CS1: Ea = 73.9 kcal/mol   ΔE = 1.6 kcal/mol  ([1,5] shift of a group)
→ C=C/N=C/C(=C=O)C=S: Ea = 74.3 kcal/mol   ΔE = -0.8 kcal/mol
→ O=C1C[C@@H]2N=C2[C@]12CS2: Ea = 82.8 kcal/mol   ΔE = 28.2 kcal/mol
→ O=C1C/C=N/C#CCS1: Ea = 87.3 kcal/mol   ΔE = 54.5 kcal/mol  ([1,5] shift of a group)